Computed activation energies (gas phase, no zero-point energy; closed-shell steps only; ±3 kJ/mol)

Reactant: CC(C)/N=C/C(N)CO
Product: CC(C)N[C@H]1OC[C@H]1N
Barrier: 230 kJ/mol

Reactant: CC(C)/N=C/C(N)CO
Product: CC(C)N[C@H]1N[C@@H]1CO
Barrier: 257 kJ/mol

Reactant: CC(C)/N=C/C(N)CO
Product: CC(C)N/C=C(/N)CO
Barrier: 265 kJ/mol

Reactant: CC(C)/N=C/C(N)CO
Product: C=O.CC(C)/N=C/CN
Barrier: 409 kJ/mol

Reactant: CC1([SiH3])CNN=C(Br)N1
Product: C=C([SiH3])CNNC(=N)Br
Barrier: 235 kJ/mol

Reactant: CC1([SiH3])CNN=C(Br)N1
Product: Br.CC1([SiH3])CNN=C=N1
Barrier: 244 kJ/mol

Reactant: CC1([SiH3])CNN=C(Br)N1
Product: C=C(C)[SiH3].N=NC(=N)Br
Barrier: 248 kJ/mol

Reactant: CC1([SiH3])CNN=C(Br)N1
Product: C/C([SiH3])=C/NNC(=N)Br
Barrier: 329 kJ/mol

Reactant: CC1([SiH3])CNN=C(Br)N1
Product: C=[NH+][N-]/C(Br)=N\C(C)[SiH3]
Barrier: 434 kJ/mol